Isomers, calculated energies in kJ/mol (gas phase, no zero-point energy; best shapes found)

| isomer | energy |
|---|---|
| C=COC/C(C)=C/C=O | 0 |
| C1=C(C2CO2)CCCO1 | 10 ± 2 |
| C=COCC(=C)CC=O | 13 ± 2 |
| C=C(CCC=O)C1CO1 | 29 ± 2 |
| C=COCC(=C)C1CO1 | 105 ± 2 |

---

| isomer | energy |
|---|---|
| C[C@H]1CC=C[C@@H]1CO | 0 |
| C/C(=C\C=O)C(C)C | 5 ± 1 |
| CC(C)C1C=COC1 | 21 ± 1 |
| CC(C)[C-]1C=C[OH+]C1 | 338 ± 1 |

---

| isomer | energy |
|---|---|
| C/C(=C\C=O)c1ccccc1 | 0 |
| C1=CC(c2ccccc2)CO1 | 21 ± 2 |
| O=C[C@H]1C[C@H]1c1ccccc1 | 40 ± 2 |

---

| isomer | energy |
|---|---|
| O=C1CCc2occc2S1 | 0 |
| C#CC1SC(=O)CCC1=O | 135 ± 3 |
| C=C=CSC(=O)CC=C=O | 216 ± 3 |
| O=C1C=C=COC(=S)CC1 | 230 ± 3 |
| C#CC(=S)C(=O)CCC=O | 235 ± 3 |
| O=C1CCC2OC=C=C2S1 | 264 ± 3 |
| O=C1CCC(=S)OC2=CC12 | 294 ± 3 |

---

| isomer | energy |
|---|---|
| C/C=C1\SCC(N)C1(C)C | 0 |
| C/C=C1\SNC(C)C1(C)C | 45 ± 3 |
| C=CC(=S)C(C)(C)C(C)N | 88 ± 3 |
| C=C=C(S)C(C)(C)C(C)N | 145 ± 3 |

---

| isomer | energy |
|---|---|
| CC1NCC(=O)C1(C)C | 0 |
| CC(=N)C(C)(C)C(C)=O | 13 ± 3 |
| C=C(N)C(C)(C)C(C)=O | 28 ± 3 |
| C=C(O)C(C)(C)C(C)=N | 64 ± 3 |
| C=C1NC(C)(O)C1(C)C | 81 ± 3 |